Calculated reactions (electronic energies, gas phase; closed-shell steps only; machine-learned potential)

reaction, barrier (kcal/mol)
CCC(O)(O)SC(=O)SC>>CCC(=O)O.CSC(O)=S  10.4 ± 0.7
CCC(O)(O)SC(=O)SC>>CCC(=O)SC(=O)SC.O  45.3 ± 0.7
CCC(O)(O)SC(=O)SC>>CCC(O)=S.CSC(=O)O  51.5 ± 0.7
C=C1CSO[C@H](N)[C@H]1CN>>C=C(CSO)C(C=N)CN  48.6 ± 0.7
C=C1CSO[C@H](N)[C@H]1CN>>C=C1CSOC(N)C1=C.N  71.0 ± 0.7
C=C1CSO[C@H](N)[C@H]1CN>>C[C@]12CSO[C@H](N)[C@H]1[C@H]2N  72.2 ± 0.7
C=C1CSO[C@H](N)[C@H]1CN>>NC/C=C1/CSOC(N)C1  76.4 ± 2.1
C=C1CSO[C@H](N)[C@H]1CN>>N[C@H]1OSC[C@H]2CNC[C@@H]21  102.1 ± 0.7
C=C1CSO[C@H](N)[C@H]1CN>>C=C1CSOC(N)C1.C=N  106.1 ± 0.8
C=CC/C(C)=C(\F)CC>>C/C=C(\F)[C@]1(C)C[C@H]1C  66.2 ± 0.7
C=CC/C(C)=C(\F)CC>>C=C1CCCC1(F)CC  68.0 ± 2.1
C=CC/C(C)=C(\F)CC>>C=CCC(C)C1(F)CC1  88.3 ± 2.1
CC(C)(C)CS[SiH](N)S>>CC(C)(C)C[SH+][SiH](N)[S-]  30.0 ± 0.6
CC(C)(C)CS[SiH](N)S>>CC(C)(CS)C[SiH](N)S  67.8 ± 0.6
CC(C)(C)CS[SiH](N)S>>CC(C)(C)C.N[Si](=S)S  73.4 ± 0.7
CC(C)(C)CS[SiH](N)S>>CC(C)(C)C=S.N[SiH2]S  75.3 ± 0.6